Addition, calculated barrier and reaction energy (electronic energies, gas phase; relative to separate molecules; closed-shell steps only; from a machine-learned potential, ±0.8 kcal/mol)

barrier, reaction energy in kcal/mol
CC1C=NO1.CCC#CP | CCC(=C=P)[C@H]1NO[C@H]1C | 26.7 | -17.0
C/N=C/OCl.OC1=COCC1 | C=N[C@H](OCl)[C@@H]1OCC[C@H]1O | 37.6 | -20.2
CON(C)CO.N=C([C]O)NN | CON(C)COC(O)C(=N)NN | 7.1 | -56.9
C=CC(=C)OCl.CC(=O)C1N=N1 | C=C=C(CC(C)(O)C1N=N1)OCl | 42.5 | 6.5
CCCOCC.NC1=N[SiH2]1 | CCOC[C@H](C)[C@@]1(N)N[SiH2]1 | 83.0 | -10.6
C1CSP1.CNC(=S)CS | CNC(CS)SP1CCS1 | 32.7 | -16.9